Isomers, calculated energies in kcal/mol (electronic energies, gas phase; best shapes found; ±0.6 kcal/mol)

CN1CSC(Cl)C(=O)C1  0.0
CN(C=S)C/C(O)=C/Cl  3.9
CN1C=C(O)C(Cl)SC1  7.7
CN(C)CC(=O)C(=S)Cl  18.6
C=NCSC(Cl)C(=C)O  22.0

C=CO/C=C(\C)CF  0.0
C/C(=C/F)[C@H]1O[C@H]1C  3.5
C=C(CF)[C@H]1O[C@H]1C  4.1
C/C=[O+]\[C-]=C(/C)CF  58.0

C/C(CCOC(=O)Cl)=N\O  0.0
C=C1CCOC(O)(Cl)N1O  15.0
C=C(CCO)N(O)C(=O)Cl  16.6

C=C(C(C)Br)C(C)(C)N  0.0
C/C=C(\CBr)C(C)(C)N  0.4
C[C@H](Br)[C@]1(C)NC1(C)C  5.6

NC1=CCCOC1=S  0.0
N/C(C=S)=C/CC=O  14.6
N=C(C=S)C1CCO1  33.4
NC(=C=S)C1CCO1  43.1

C=CB(CC)OC=O  0.0
C=C1OCOB1CC  3.9
CC[b-]1[o+]coc1C  20.9
C#CB(CC)OCO  22.7
C=C1OC=[O+][BH-]1CC  28.2
C=[O+][B-]1(C(=C)O)CC1  70.3